Loss of hydrogen sulfide: 12 computed examples (gas phase, electronic energies; products apart; closed-shell steps only; machine-learned potential, ±2 kJ/mol)

reaction energy in kJ/mol
C#CC(S)NC | C#C/C=N\C.S | 52
CN[C@@H](C)[C@@](O)(S)SC | CNC(C)C(=O)SC.S | 3
O/C(=C/CS)NCCl | C=CC(=O)NCCl.S | 0
CC1(S)OCCO1 | C=C1OCCO1.S | 88
OC(S)C#C/C=C/F | O=CC#C/C=C/F.S | 45
CC1(S)CC=CO1 | Cc1ccco1.S | 10
C/C(=C\O)C(C)(C)S | CC(C)=C(C)C=O.S | 38
CCC(C)(S)S | C=C(S)CC.S | 82
S[C@@]12CCCO[C@H]1CCC2 | C1=C2CCCOC2CC1.S | 76
CN[C@@H](C)[C@@](O)(S)SC | CN/C(C)=C(\O)SC.S | 67
OC(S)C#C/C=C/F | OC=C=C=C=CF.S | 156
C=N[C@@](O)(Cl)C[C@@H](C)S | C=CCC(O)(Cl)N=C.S | 91